Calculated reactions, lowest barriers found (gas phase, no zero-point energy; products apart; closed-shell steps only)

Reactions of CCN(N)C(C)OC

| product | reaction energy (kcal/mol) | barrier (kcal/mol) | kind |
|---|---|---|---|
| CC/N=C(\C)OC.N | -22 ± 1 | 80 ± 1 | loss of ammonia |
| C.CCN(N)C(C)=O | -20 ± 1 | 99 ± 1 | loss of methane |
| C/C=N/C(C)OC.N | -13 ± 1 | 108 ± 2 | loss of ammonia |


Reactions of O=C[C@@H]1C[C@H]1B(O)O

| product | reaction energy (kcal/mol) | barrier (kcal/mol) | kind |
|---|---|---|---|
| OB(O)C1C=COC1 | 0 ± 1 | 56 ± 1 | [1,3] shift of a group |
| C=CC(C=O)B(O)O | -2 ± 1 | 61 ± 2 |  |
| O=CC/C=C\B(O)O | -1 ± 1 | 65 ± 2 |  |
| O/C=C1\CC1B(O)O | 22 ± 1 | 77 ± 1 | [1,3] hydrogen shift |


Reactions of N#CCC(N)C(F)(F)F

| product | reaction energy (kcal/mol) | barrier (kcal/mol) | kind |
|---|---|---|---|
| C=C=N.N=CC(F)(F)F | 51 ± 1 | 61 ± 1 |  |
| N.N#C/C=C/C(F)(F)F | 20 ± 1 | 61 ± 1 | loss of ammonia |
| F.N#CCC(N)=C(F)F | 32 ± 1 | 79 ± 1 | loss of hydrogen fluoride |
| N=C1CC(C(F)(F)F)N1 | 14 ± 1 | 92 ± 1 |  |
| N=C=CC(N)C(F)(F)F | 26 ± 1 | 92 ± 1 |  |
| CC(=N)C(F)(F)F.[C-]#[NH+] | 40 ± 1 | 95 ± 1 |  |
| CC#N.N=CC(F)(F)F | 23 ± 1 | 111 ± 1 |  |


Reactions of N#CO[C@@H]1[SiH2][C@@H]1F

| product | reaction energy (kcal/mol) | barrier (kcal/mol) | kind |
|---|---|---|---|
| N#CO/C=C/[SiH2]F | -79 ± 1 | 29 ± 1 |  |
| O=C=NC(F)C=[SiH2] | -36 ± 1 | 31 ± 1 |  |